Computed reactions, easiest found (gas phase, electronic energies; products apart; machine-learned potential, ±2 kJ/mol)

# O=C(/C=C/F)/N=C\O

| product | reaction energy (kJ/mol) | barrier (kJ/mol) | kind |
|---|---|---|---|
| O=C/N=C(O)/C=C/F | 5 | 15 | [1,5] hydrogen shift |
| C#CC(=O)/N=C\O.F | 138 | 356 | loss of hydrogen fluoride |

# C[C@@]1([C@H](N)Cl)CO1

| product | reaction energy (kJ/mol) | barrier (kJ/mol) | kind |
|---|---|---|---|
| CC1(C=N)CO1.Cl | 77 | 92 | loss of hydrogen chloride |
| CC(Cl)(C=N)CO | -58 | 165 |  |
| C=C(CO)C(N)Cl | -33 | 263 |  |
| C/C(CO)=C(/N)Cl | -38 | 272 |  |
| C[C@@]1(N)CO[C@H]1Cl | 0 | 305 |  |

# C=C(N)N(N)CNC

| product | reaction energy (kJ/mol) | barrier (kJ/mol) | kind |
|---|---|---|---|
| C/C(N)=N/N.C=NC | 7 | 148 |  |
| C/C(N)=N\N.C=NC | 23 | 163 |  |
| C=C([NH-])[NH+](N)CNC | 141 | 202 | [1,3] hydrogen shift |
| CNCN(N)C(C)=N | -37 | 221 | [1,3] hydrogen shift |
| CC1(N)CNCN1N | -54 | 255 |  |